Loss of methane, calculated (gas phase, electronic energies; products apart; closed-shell steps only; ±0.7 kcal/mol)

(reaction energy; kcal/mol)
CP(C)CC(=C=O)P(C)C | C.C/P=C/C(=C=O)P(C)C | 21.9
CC(=O)NC(=O)C(=O)C(F)(F)F | C.O=C=NC(=O)C(=O)C(F)(F)F | 22.7
CC1CC/C(=C\Br)P1 | Br/C=C1\CCC=P1.C | 16.1
CC/C(Br)=C(/C)NC | C.C=C(Br)/C(C)=N/C | 17.2
COC(=O)C(=C=O)C[SiH3] | C.O=C=C1C[SiH2]OC1=O | -31.4
CO/C(C(C)=O)=C(/C)CF | C.C=C(CF)C(=C=O)OC | 34.3